Isomers, calculated energies in kcal/mol (gas phase, no zero-point energy; best shapes found; from a machine-learned potential, ±0.6 kcal/mol)

CNC1=CC/C1=C\Cl < C=CC(=C=CCl)NC < C=[NH+][C-]1CC/C1=C\Cl < CNC1=CC=C1CCl
0, 8, 22, 31